Computed reactions, easiest found (gas phase, electronic energies; relative to separate molecules; products apart, ions in contact; closed-shell steps only; ±3 kJ/mol)

**C#CC1OCNN=C1C**

| product | reaction energy (kJ/mol) | barrier (kJ/mol) |
|---|---|---|
| C=C=C/C(C)=N\NC=O | -75 | 183 |
| C#C/C=C(/C)N=N.C=O | +118 | 198 |
| C=C1C2OCN1N=C2C | -41 | 269 |
| C#CC1OCNNC1=C | +48 | 314 |

---

**C=C1OC1(O)F.NOC1NC1=O**

| product | reaction energy (kJ/mol) | barrier (kJ/mol) |
|---|---|---|
| C[C@]1(OC2=N[C@@H]2ON)O[C@@]1(O)F | -96 | 146 |

---

**CC[C@H](N)C[C@](C)(Cl)Br**

| product | reaction energy (kJ/mol) | barrier (kJ/mol) |
|---|---|---|
| Br.CCC(N)/C=C(\C)Cl | +76 | 212 |
| CC[C@H]1C[C@](C)(Cl)[NH2+]1.[Br-] | +26 | 222 |
| C=C(Br)CC(N)CC.Cl | +78 | 225 |
| CCC(N)/C=C(\C)Br.Cl | +71 | 227 |
| C/C=C\CC(C)(Cl)Br.N | +61 | 328 |
| C=C.CC(Cl)(Br)C[CH-][NH3+] | +364 | 377 |
| CC(C)(Cl)Br.CCC=N | +70 | 427 |
| CCC[C@H](N)[C@](C)(Cl)Br | -4 | 444 |